Calculated barriers (gas phase, no zero-point energy; closed-shell steps only; machine-learned potential)

reactant: C#CC[C:1](C=C)([F:2])[NH:3]CC
product: C#CC/[C:1](C=C)=[N:3]\CC.[FH:2]
bonds: broken C1–F2, N3–H4; formed F2–H4
barrier: 42 ± 1 kcal/mol

reactant: C=CC(F)(C[C:2]#[CH:1])[NH:3]CC
product: C=CC1(F)C[C:2](=[CH2:1])[N:3]1CC
bonds: broken N3–H4; formed C1–H4, C2–N3
barrier: 80 ± 1 kcal/mol

reactant: CCNC(F)([CH2:2]C#[CH:1])[CH:3]=[CH2:4]
product: CCN[C@]1(F)[CH:2]=C=[CH:1][C@@H:3]1[CH3:4]
bonds: broken C2–H5; formed C1–C3, C4–H5
barrier: 81 ± 2 kcal/mol

reactant: CCNC(F)(CC#[CH:1])[CH:2]=[CH2:3]
product: CCNC1(F)CC#[C:1][CH2:3][CH2:2]1
bonds: broken C1–H4; formed C1–C3, C2–H4
barrier: 103 ± 1 kcal/mol

---

reactant: C[N:1]1[CH2:2][CH2:3][CH:4]([SiH3:5])[O:6]1
product: C[N:1]=[CH2:2].[CH2:3]=[CH:4][O:6][SiH3:5]
bonds: broken N1–O6, C2–C3, C4–Si5; formed Si5–O6
barrier: 37 ± 1 kcal/mol

reactant: [SiH3]C1CC[N:2]([CH3:1])[O:3]1
product: [SiH3]C(CC[N:2]=[CH2:1])[OH:3]
bonds: broken C1–H4, N2–O3; formed O3–H4
barrier: 53 ± 1 kcal/mol

reactant: CN1CC[CH:1]([SiH3:2])[O:3]1
product: CN1CC[CH2:1][SiH2:2][O:3]1
bonds: broken C1–O3, Si2–H4; formed C1–H4, Si2–O3
barrier: 59 ± 1 kcal/mol

---

reactant: CC(C)[C:1]1([SH:2])C[CH2:3]1
product: CC(C)[C:1](C[CH3:3])=[S:2]
bonds: broken C1–C3, S2–H4; formed C3–H4
barrier: 57 ± 1 kcal/mol

reactant: CC(C)[C:1]1(S)[CH2:2][CH2:3]1
product: CC(C)[CH:1](S)[CH:2]=[CH2:3]
bonds: broken C1–C3, C2–H4; formed C1–H4
barrier: 66 ± 1 kcal/mol

reactant: C[CH:1](C)[C:2]1([SH:3])CC1
product: C1C[C:2]1=[S:3].C[CH2:1]C
bonds: broken C1–C2, S3–H4; formed C1–H4
barrier: 86 ± 1 kcal/mol